Calculated reaction path (gas phase, no zero-point energy; ±0.9 kcal/mol)

C1=CC(c2ccncc2)C=CO1 → C#C.O=C/C=C/c1ccncc1 (retro-[4+2] cycloaddition)

Start (Å)
C -1.478 -0.730 2.323
C -0.872 -1.245 1.255
C 0.420 -0.709 0.709
C 0.896 0.394 1.616
C 0.193 0.829 2.658
O -1.011 0.323 3.060
C 0.288 -0.203 -0.715
C 1.288 -0.436 -1.652
C 1.148 0.078 -2.937
N 0.095 0.792 -3.340
C -0.861 1.010 -2.432
C -0.812 0.544 -1.125
H -2.407 -1.102 2.724
H -1.346 -2.081 0.761
H 1.167 -1.509 0.687
H 1.839 0.877 1.402
H 0.511 1.632 3.305
H 2.165 -1.013 -1.392
H 1.918 -0.093 -3.678
H -1.712 1.587 -2.771
H -1.620 0.756 -0.438

Saddle point (Å), 70.2 kcal/mol above the start
C -1.116 -1.070 2.634
C -1.098 -0.949 1.240
C 0.098 -0.515 0.664
C 0.517 1.239 1.580
C 0.534 1.119 2.816
O -0.093 -0.805 3.319
C 0.180 -0.216 -0.781
C 1.308 -0.571 -1.515
C 1.349 -0.287 -2.875
N 0.366 0.330 -3.534
C -0.709 0.680 -2.819
C -0.849 0.434 -1.461
H -2.060 -1.276 3.146
H -2.020 -0.985 0.678
H 1.004 -0.900 1.113
H 0.664 1.895 0.749
H 0.615 1.270 3.865
H 2.141 -1.072 -1.038
H 2.213 -0.564 -3.463
H -1.496 1.185 -3.364
H -1.739 0.757 -0.938

Product (Å), +41.0 kcal/mol from the start
C -1.353 -0.752 2.882
C -1.505 -0.560 1.429
C -0.425 -0.452 0.640
C 3.154 1.310 1.645
C 2.431 0.771 2.443
O -0.287 -0.783 3.463
C -0.417 -0.232 -0.805
C 0.805 -0.092 -1.461
C 0.819 0.134 -2.832
N -0.283 0.220 -3.580
C -1.453 0.084 -2.945
C -1.574 -0.142 -1.583
H -2.290 -0.869 3.451
H -2.513 -0.501 1.041
H 0.546 -0.523 1.114
H 3.791 1.791 0.946
H 1.771 0.291 3.130
H 1.730 -0.149 -0.903
H 1.758 0.247 -3.357
H -2.338 0.157 -3.562
H -2.556 -0.244 -1.144

Bond lengths, start to saddle to product (Å; atoms in order): C3–C4 1.51, 2.02, 4.11; C5–O6 1.37, 2.09, 3.29